Retro-[4+2] cycloaddition: 6 computed examples (gas phase, electronic energies; products apart; closed-shell steps only; ±3 kJ/mol)

(barrier, reaction energy; kJ/mol)
CC1=C=NNC(C)C1 | C=C(C)C#N.CC=N | 53 | -167
COC1=C(C)CNCO1 | C=C(C)C(=O)OC.C=N | 129 | 19
CC1=NOC(=O)CC1 | C=C(C)N=O.C=C=O | 349 | 260
OCC1=C(F)OCCS1 | C=C.O=C(F)C(=S)CO | 158 | 63
CC1CSC=C(S)N1 | C=CC.N=C(S)C=S | 225 | 147
C/C=C1/C(N)C=NOP1CC | CC=C=PCC.N/C=C\N=O | 278 | 246